Loss of ketene, calculated (electronic energies, gas phase; products apart; closed-shell steps only; ±0.6 kcal/mol)

(barrier, reaction energy; kcal/mol)
- COP(=O)(CNC(C)=O)OC → C=C=O.COP(=O)(CN)OC: 77.4, 42.4
- N=CC(=N)C=C=O → C=C=O.N#CC=N: 71.9, 16.1
- CC(=O)C(C)(Br)C=O → C/C(Br)=C\O.C=C=O: 58.0, 35.9
- COP(C)(=O)OCOC(C)=O → C=C=O.COP(C)(=O)OCO: 81.9, 35.9
- C=CN(C#COC)C(=C)O → C=C=O.C=CN=C=COC: 32.1, -0.2
- CB(C)CNC(C)=O → C=C=O.CB(C)CN: 75.5, 43.6
- COC(=O)CP(=O)(OC)OC → C=C=O.COP(=O)(OC)OC: 70.1, 21.6
- C=CC(/C=N\C)CC=O → C/C=C/C=N\C.C=C=O: 69.1, 15.2
- CB(C)CC(=O)O → C=C=O.CB(C)O: 23.3, 6.8
- CSN(CCl)C(C)=O → C=C=O.CSNCCl: 78.3, 37.8